Substituent effects on [R]C1CC(=O)N1 (retro-[2+2] cycloaddition), calculated (gas phase, no zero-point energy; products apart; closed-shell steps only; lowest routes found; from a machine-learned potential)

R = 2-oxopropyl: CC(=O)CC1CC(=O)N1 → C=CCC(C)=O.N=C=O

barrier, reaction energy (kJ/mol)
R = amino, 133 ± 2, 43 ± 2
R = acetamido, 167 ± 3, 42 ± 3
R = methoxy, 169 ± 2, 45 ± 2
R = 4-aminophenyl, 173 ± 4, 40 ± 4
R = methylthio, 178 ± 2, 39 ± 2
R = hydroxy, 183 ± 2, 51 ± 2
R = dimethylphosphino, 184 ± 2, 42 ± 2
R = 4-methylphenyl, 188 ± 4, 40 ± 4
R = 4-fluorophenyl, 189 ± 4, 39 ± 4
R = phenyl, 191 ± 3, 40 ± 3
R = isopropenyl, 192 ± 2, 34 ± 2
R = vinyl, 195 ± 2, 32 ± 2
R = cyclopropyl, 195 ± 2, 47 ± 2
R = silyl, 196 ± 2, 30 ± 2
R = trimethylsilyl, 196 ± 3, 34 ± 3
R = 4-cyanophenyl, 199 ± 4, 37 ± 4
R = hydroxymethyl, 201 ± 2, 54 ± 2
R = cyclobutyl, 205 ± 3, 50 ± 3
R = 4-pyridyl, 206 ± 3, 38 ± 3
R = ethynyl, 207 ± 2, 31 ± 2
R = tert-butyl, 207 ± 3, 52 ± 3
R = dihydroxyboryl, 207 ± 2, 37 ± 2
R = ethyl, 208 ± 2, 51 ± 2
R = 2-hydroxyethyl, 208 ± 2, 50 ± 2
R = aminomethyl, 208 ± 2, 54 ± 2
R = isopropyl, 209 ± 2, 53 ± 2
R = methyl, 209 ± 2, 49 ± 2
R = allyl, 214 ± 2, 53 ± 2
R = benzyl, 214 ± 4, 54 ± 4
R = 2-oxopropyl, 215 ± 3, 57 ± 3
R = carbamoyl, 216 ± 3, 44 ± 2
R = formyl, 216 ± 2, 29 ± 2
R = trifluoromethoxy, 217 ± 3, 55 ± 3
R = propargyl, 217 ± 2, 52 ± 2
R = chloromethyl, 219 ± 2, 52 ± 2
R = carboxymethyl, 219 ± 3, 56 ± 3
R = fluoromethyl, 222 ± 2, 51 ± 2
R = methoxycarbonyl, 223 ± 3, 36 ± 3
R = cyanomethyl, 223 ± 2, 47 ± 2
R = H, 223 ± 1, 45 ± 1
R = cyano, 223 ± 2, 27 ± 2
R = carboxy, 224 ± 2, 35 ± 2
R = methoxymethyl, 224 ± 2, 55 ± 2
R = chloro, 228 ± 2, 52 ± 2
R = fluoro, 231 ± 2, 65 ± 2
R = bromo, 232 ± 2, 53 ± 2
R = methylsulfinyl, 234 ± 2, 44 ± 2
R = difluoromethyl, 238 ± 2, 50 ± 2
R = trifluoromethyl, 241 ± 3, 48 ± 3
R = methylsulfonyl, 243 ± 3, 47 ± 3